Lowest calculated barriers found (gas phase, electronic energies; from a machine-learned potential, ±0.6 kcal/mol)

**Cc1ososc1C**

| product | barrier (kcal/mol) | reaction energy (kcal/mol) |
|---|---|---|
| CC1=C(C)SS(=O)O1 | 9.8 | -33.1 |

**C=C1NC2=COC12Cl**

| product | barrier (kcal/mol) | reaction energy (kcal/mol) |
|---|---|---|
| C=C1NC(C=O)=C1Cl | 17.3 | -55.2 |